Calculated relative energies of isomers, kcal/mol (gas phase, no zero-point energy; best shapes found)

CC1C(=O)SC(=O)SC1=O < Cc1c(O)sc(=O)sc1=O < CC1C(=O)OC(=S)SC1=O < C/C=C1\OC(=O)SC(=O)S1
0.0, 5.6 ± 0.7, 6.7 ± 0.7, 12.0 ± 0.7

CS(=O)(=O)CC(=O)/C=C(\O)C=O < CS(=O)(=O)C/C(O)=C/C(=O)C=O < CS(=O)(=O)/C=C(O)/C=C(\O)C=O < C=S(=O)(O)CC(=O)/C=C(\O)C=O < C=S1(=O)CC(=O)C(C(O)C=O)O1 < C=S(C)(=O)OC(O)(C=O)C=C=O
0.0, 0.8 ± 0.8, 5.4 ± 0.9, 48.1 ± 0.9, 52.1 ± 0.9, 66.6 ± 0.9

N[Si](/C=C\[S-])(CCl)N=[NH2+] < NN1[C@H](C=S)[Si@]1(N)CCl < N[Si](/C=C/[S-])(CCl)N=[NH2+]
0.0, 6.6 ± 0.6, 14.4 ± 0.7

C=C(C)/C(O)=C/C(C)=O < C=C(C)C(=O)/C=C(/C)O < CC(=O)C1C(=O)C1(C)C
0.0, 0.3 ± 0.4, 27.4 ± 0.4